Loss of hydrogen fluoride, calculated barrier and reaction energy (gas phase, electronic energies; products apart; closed-shell steps only; from a machine-learned potential)

(barrier, reaction energy; kcal/mol)
- CC(F)=[N+]=[N-] → C=C=[N+]=[N-].F: 69.9 ± 0.4, +16.0 ± 0.4
- CCN[C@H](C)[C@@](C)(O)F → CCN/C(C)=C(\C)O.F: 60.1 ± 0.6, +25.3 ± 0.7
- CCN[C@H](C)[C@@](C)(O)F → CCNC(C)C(C)=O.F: 47.1 ± 0.6, +13.3 ± 0.6
- C=C(N)F → C=C=N.F: 58.7 ± 0.3, +19.8 ± 0.3
- CCC(O/C=N/F)C1(C)CC1 → CCC(OC#N)C1(C)CC1.F: 58.5 ± 0.8, -33.8 ± 0.8
- CC(CF)(OS)ONC(=N)F → CC(CF)(OS)ON=C=N.F: 50.7 ± 0.8, +20.0 ± 0.8